Calculated relative energies of isomers, kcal/mol (gas phase, electronic energies; best shapes found; from a machine-learned potential, ±0.6 kcal/mol)

CN(C)CCC(O)Cl  0.0
CN(C)CC(O)CCl  1.5
CN(C)CC(Cl)CO  4.0

C=CC(=C)C(=O)C(=O)F  0.0
O=C(F)C(=O)C1=CCC1  5.3
O=C1C2=CC[C@@H]2O[C@H]1F  30.5
O=C1[C@@](O)(F)[C@@]12C=CC2  56.4